[1,3] hydrogen shift, calculated barrier and reaction energy (electronic energies, gas phase; closed-shell steps only)

barrier, reaction energy in kJ/mol
- O=CCC(=O)C(O)O → O=C/C=C(\O)C(O)O: 260 ± 2, -6 ± 1
- [BH3-]N=C=CC=[OH+] → [BH3-][N+]#CCC=O: 257 ± 2, +3 ± 2
- CC(C=O)OC(=O)P → CC(C=O)OC(O)=P: 220 ± 2, +76 ± 3
- C#CN1CC(Br)C(=O)N1 → C#CN1CC(Br)C(O)=N1: 221 ± 3, +13 ± 3
- O=S(=O)(Cl)CC1CO1 → O=S(O)(Cl)=CC1CO1: 275 ± 2, +179 ± 2
- CC1=N[C@H](O)[C@](C)(F)C1 → C=C1C[C@@](C)(F)[C@@H](O)N1: 299 ± 3, +24 ± 3
- N#CN1NC(=S)C1=C=O → N#CN1N=C(S)C1=C=O: 199 ± 3, +25 ± 3
- CCCCC(N)C(C)=O → C=C(O)C(N)CCCC: 287 ± 3, +48 ± 3
- CNN(COC)C(C)=O → C[NH2+]N([CH-]OC)C(C)=O: 279 ± 3, +269 ± 3
- C=C(CC)/C(Cl)=C(\O)CC → C=C(CC)C(Cl)C(=O)CC: 251 ± 3, -29 ± 3
- CNN(COC)C(C)=O → C=C(O)N(COC)NC: 294 ± 3, +101 ± 3
- O=C1C=C[SiH2]N1 → OC1=N[SiH2]C=C1: 208 ± 2, +60 ± 2
- CNNC(=O)C(O)OC → CNN/C(O)=C(\O)OC: 323 ± 3, +118 ± 3
- C[C@H]1C(=S)CN[C@@H]1Br → C[C@H]1C(S)=CN[C@@H]1Br: 289 ± 2, +3 ± 2
- C/C=C/C(=O)C(N)=S → CC=C=C(O)C(N)=S: 315 ± 2, +93 ± 2
- CC(=O)/C=C1\CC=NO1 → C=C(O)/C=C1\CC=NO1: 290 ± 3, +60 ± 3
- CS[C@H](C)N(PS)[C@@H](F)S → CSC(C)[NH+](PS)C(F)[S-]: 153 ± 3, +71 ± 3
- CNC1C=C(N)NC1 → CNC1C=C([NH-])[NH2+]C1: 236 ± 2, +147 ± 2
- N=C(Cl)C(Cl)CF → N/C(Cl)=C(/Cl)CF: 281 ± 2, +28 ± 2
- CC(O)C(=[NH2+])O → CC(O)C([NH3+])=O: 257 ± 2, +63 ± 2
- CN1C(=S)CCCC1O → CN1C(S)=CCCC1O: 240 ± 3, +73 ± 3
- CC(C)(OC(=O)Cl)C(=O)C=S → CC(C)(OC(=O)Cl)C(O)=C=S: 283 ± 9, +64 ± 3
- CCC(=O)[C@H](CC)[C@@H]1CO1 → CC/C(O)=C(\CC)C1CO1: 305 ± 2, +34 ± 2
- CSC1=C(N)N/C(=C/O)O1 → CSC1=C([NH-])[NH2+]/C(=C/O)O1: 278 ± 3, +184 ± 3
- C[C+](Cl)CCO → CC(Cl)CC=[OH+]: 83 ± 2, -61 ± 2